Loss of acetaldehyde, calculated barrier and reaction energy (gas phase, no zero-point energy; products apart; closed-shell steps only; ±3 kJ/mol)

barrier, reaction energy in kJ/mol
C=CN(CCC)OCC | C/C=N\CCC.CC=O | 158 | -113
CCOC(/C=C(/C)S)CF | CC(S)/C=C/CF.CC=O | 204 | 32
C[C@@H]1[C@H](C)OO[C@@H]1N | C/C=C(\N)O.CC=O | 204 | -142
CCOC(/C=C(/C)S)CF | CC(S)/C=C\CF.CC=O | 232 | 38
C/C=C(/C=S)C(C)O | CC=C=CS.CC=O | 239 | 136
C/C=C(/C=S)C(C)O | C/C=C/C=S.CC=O | 369 | 58